Easiest reactions found, calculated (gas phase, electronic energies; relative to separate molecules; products apart, ions in contact; from a machine-learned potential)

reaction, barrier, reaction energy (kcal/mol)
COC(=O)C(C)[C+](C)C>>C/[O+]=C(\O)C(C)=C(C)C,24.9 ± 0.4,-16.6 ± 0.4
COC(=O)C(C)[C+](C)C>>CC(C)=C(C)C#[O+].CO,31.6 ± 0.4,-0.2 ± 0.4
C=C(N)C(O)Br>>Br.C=C(N)C=O,25.6 ± 0.5,8.8 ± 0.5
C=C(N)C(O)Br>>N/C(=C\O)CBr,34.2 ± 2.0,0.1 ± 0.4
C=C(N)C(O)Br>>N[C@@]1(Br)C[C@H]1O,48.6 ± 0.4,13.8 ± 0.4
C=C(N)C(O)Br>>CC(=N)C(O)Br,66.9 ± 0.5,-5.4 ± 0.4
C=CP(C)C=S.ClCC1=CCC1>>C=CP(C)[C@@H](S)[C@H]1CC=C1CCl,20.4 ± 0.8,-24.1 ± 0.8
C=CP(C)C=S.ClCC1=CCC1>>CP(C=S)CCC1CC/C1=C\Cl,30.9 ± 0.9,-27.7 ± 0.8
C=CP(C)C=S.ClCC1=CCC1>>CP(C=S)CCC1(CCl)C=CC1,34.7 ± 0.9,-25.9 ± 0.8
C=CP(C)C=S.ClCC1=CCC1>>S=CP1CC[C@@H]2CC[C@]2(CCl)C1,71.6 ± 0.9,-49.2 ± 0.8
CCC1=C(N)OCC1>>CCC1(C(N)=O)CC1,50.1 ± 2.1,-10.8 ± 0.6
CCC1=C(N)OCC1>>C/C=C1/CCOC1=N.[H][H],61.8 ± 0.6,23.7 ± 0.6
CCC1=C(N)OCC1>>CCC(=C=N)CCO,67.3 ± 0.6,21.1 ± 0.6
CCC1=C(N)OCC1>>CCC1CCOC1=N,67.4 ± 0.6,-11.2 ± 0.6
CCC1=C(N)OCC1>>C.C=C1CCOC1=N,67.5 ± 0.6,9.8 ± 0.6
CCC1=C(N)OCC1>>CCC1=CCOC1=N.[H][H],90.4 ± 0.6,18.7 ± 0.6